[1,3] shift of a group, calculated barrier and reaction energy (electronic energies, gas phase; closed-shell steps only)

barrier, reaction energy in kcal/mol
FCC12C=CN1C2>>FC[C@@]12C[C@@H]1C=N2  24.6 ± 0.5  -7.8 ± 0.5
OC1(C(Br)=C=S)CC1>>OC(=S)C(Br)=C1CC1  53.4 ± 0.6  -9.7 ± 0.6
O=C=C(Cl)C1COC1>>O=C1COCC=C1Cl  54.6 ± 0.6  -33.1 ± 0.6
CO/C=[NH+]/C(C)=O>>CC(=O)[NH+](C)C=O  67.7 ± 0.5  +12.1 ± 0.5
SN1C=C1>>SC1C=N1  22.6 ± 0.4  -41.8 ± 0.3
C[C@H](C#CN)[C@@H](C)CF>>CC(N)=C=CC(C)CF  81.5 ± 2.1  -4.6 ± 0.6
C=C1[C@@H]2[C@@H](F)N(S)CCN12>>F[C@@H]1[C@H]2CC2=NCCN1S  42.8 ± 2.1  -1.1 ± 0.7
C[C@@]12C=CCC[C@@H]1C2>>CC1=C[C@H]2CC[C@@H]1C2  51.0 ± 2.0  -10.2 ± 0.3
C=CO/C(=C/C)C(N)OC>>C/C=C(/CC=O)C(N)OC  77.1 ± 0.7  -16.6 ± 0.7